Calculated reactions, lowest barriers found (electronic energies, gas phase; products apart)

C=C=C(S)N(C)C

| product | barrier (kcal/mol) | reaction energy (kcal/mol) | kind |
|---|---|---|---|
| C=C=C([S-])[NH+](C)C | 26.1 ± 0.5 | +13.1 ± 0.5 | [1,3] hydrogen shift |
| C=CC(=S)N(C)C | 29.0 ± 0.5 | -30.5 ± 0.5 | [1,3] hydrogen shift |
| C=C(C)/C(S)=N/C | 70.8 ± 0.5 | -30.7 ± 0.5 | [1,3] shift of a group |

C=NC1(C(C)C)NN1C

| product | barrier (kcal/mol) | reaction energy (kcal/mol) | kind |
|---|---|---|---|
| CC(C)C1=NCNN1C | 35.1 ± 0.7 | -26.5 ± 0.6 | [1,3] shift of a group |
| C=NN/C(=N/C)C(C)C | 63.6 ± 2.1 | -17.4 ± 0.6 |  |
| C/N=C1\NN1C.C=CC | 66.5 ± 0.6 | +30.4 ± 0.6 | loss of propene |

C[C@@H]1C[C@@H]2C(=C[C@]2(C)O)C1=S

| product | barrier (kcal/mol) | reaction energy (kcal/mol) | kind |
|---|---|---|---|
| C/C(O)=C/C1=CCC(C)C1=S | 27.4 ± 0.8 | -32.2 ± 0.8 | ring opening |
| C=C(O)[C@@H]1C[C@@H](C)C(=S)C1=C | 57.9 ± 0.8 | -22.4 ± 0.8 |  |
| C=C1C(=S)[C@H](C)C[C@H]1C(C)=O | 65.5 ± 2.2 | -33.8 ± 0.8 |  |
| C=CC[C@@H]1C(C=S)=C[C@]1(C)O | 68.2 ± 0.8 | +8.8 ± 0.8 |  |

C=C/C(=C\N[O-])[S+]=O

| product | barrier (kcal/mol) | reaction energy (kcal/mol) | kind |
|---|---|---|---|
| [O-]SC1=CCO[NH+]=C1 | 30.8 ± 2.1 | +24.0 ± 2.1 | ring closure (ring of 6) |

C[C@H](C=S)[C@@H](C)CN=O

| product | barrier (kcal/mol) | reaction energy (kcal/mol) | kind |
|---|---|---|---|
| C[C@@H]1[C@H](S)ON=C[C@@H]1C | 22.5 ± 0.6 | -25.1 ± 0.7 |  |
| C/C=C/N=O.C/C=C/S | 42.5 ± 0.6 | +18.5 ± 0.6 |  |
| C=CC(C)C=S.C=NO | 49.5 ± 0.6 | +11.2 ± 0.6 |  |

C=C=COC#CF

| product | barrier (kcal/mol) | reaction energy (kcal/mol) | kind |
|---|---|---|---|
| C#CCC(F)=C=O | 17.3 ± 0.5 | -48.5 ± 0.5 | [3,3] sigmatropic shift |
| C#C/C=[O+]\[C-]=C\F | 48.1 ± 0.5 | +15.7 ± 2.1 | [1,6] hydrogen shift |